[1,5] shift of a group, calculated barrier and reaction energy (gas phase, electronic energies; closed-shell steps only; machine-learned potential, ±0.7 kcal/mol)

(barrier, reaction energy; kcal/mol)
CC(C)C1=[O+]C=CC1[N+](=O)[O-] → CC(C)C1([N+](=O)[O-])C=CC=[O+]1: 7, -5
CSC#CC(=O)C(C)(N)O → COC(=C=C=S)C(C)(N)O: 70, 10
CC1=C(OC#CCl)C1 → C=C1O[C]C(Cl)=C1C: 33, -55
C=C1OC(O)(Cl)C(C)=C1C → Cc1c(Cl)oc(CO)c1C: 87, 5
O=C=C(N=O)C1=CC1S → O=NC(C(=O)S)=C1C=C1: 26, -12
C=C1OC(O)(Cl)C(C)=C1C → Cc1c(O)oc(CCl)c1C: 31, -1